Isomers, calculated energies in kcal/mol (electronic energies, gas phase; best shapes found; ±0.8 kcal/mol)

| isomer | energy |
|---|---|
| CC(C)C1(Cl)CCCOC1=O | 0.0 |
| C=CCC(Cl)(C(=O)O)C(C)C | 6.1 |
| CC(C)C(Cl)(C=O)CCC=O | 19.0 |
| C[C@@H]1COCCC[C@]1(Cl)C=O | 23.6 |